Calculated reaction energies (electronic energies, gas phase; products apart; closed-shell steps only; machine-learned potential, ±2 kJ/mol)

**C#CC12CN1C2**
- C#CC(=C)N=C: reaction energy -113 kJ/mol
- C=C=C1C=NC1: reaction energy -87 kJ/mol

**C=C(C)[C@H]1CCC=N[C@H]1CO**
- CC1(C)OC[C@@H]2N=CCC[C@@H]21: reaction energy -49 kJ/mol
- C[C@@H]1COC[C@@H]2N=CCC[C@H]12: reaction energy -42 kJ/mol

**CN(N)CCOCl**
- CN(N)C1CO1.Cl: reaction energy -65 kJ/mol  (loss of hydrogen chloride)
- C/N=C/COCl.N: reaction energy -44 kJ/mol  (loss of ammonia)
- C=NCCOCl.N: reaction energy -39 kJ/mol  (loss of ammonia)